Calculated relative energies of isomers, kcal/mol (gas phase, no zero-point energy; best shapes found; machine-learned potential)

CO/C=C\NC(C)=O  0.0
CO/C=C\N=C(/C)O  13.7 ± 0.6
C=C(O)N/C=C\OC  26.2 ± 0.6

---

CC(C)O[C@H](O)[C@@H](C)N  0.0
CCCO[C@H](O)[C@@H](C)N  4.9 ± 0.6
CC(C)O[C-](O)C(C)[NH3+]  72.6 ± 0.7

---

CC1CSN(C)C(=O)N1  0.0
C=C(C)NC(=O)N(C)S  13.2 ± 0.6
C=C(C)/N=C(/O)N(C)S  33.3 ± 0.6

---

C=C(C=O)C(C)(C)CC  0.0
C#CC(O)C(C)(C)CC  26.8 ± 0.4
C=C1OC1C(C)(C)CC  27.4 ± 0.4
CCC(C)(C)C1=C(O)C1  40.7 ± 0.4

---

O=[N+]([O-])/C=C/OCBr  0.0
[O-][N+]1=CC(OCBr)O1  16.5 ± 0.6
[O-][N+](O)=C=COCBr  40.2 ± 0.6

---

CC1(F)CSCO1  0.0
FC1COCSC1  11.2 ± 0.5
FCC1COCS1  13.0 ± 0.5
C=C(F)CSCO  21.6 ± 0.5
C=C(F)COCS  31.9 ± 0.5
COCC(F)C=S  33.7 ± 0.5
C=[O+]CC(F)C[S-]  84.5 ± 2.1